Computed reactant, transition state and product (gas phase, no zero-point energy; machine-learned potential, ±0.6 kcal/mol)

CNC(O)(Cl)C(C)=O → CNC(=O)C(C)=O.Cl (loss of hydrogen chloride)

Start (Å)
C -0.64 -1.34 -2.03
N -0.20 -1.20 -0.65
C -0.04 0.05 -0.14
O -1.20 0.78 -0.21
Cl 1.28 1.14 -1.09
C 0.65 0.00 1.24
C 0.44 1.18 2.14
O 1.29 -0.97 1.54
H -1.55 -0.78 -2.18
H -0.84 -2.39 -2.22
H 0.12 -0.98 -2.73
H 0.53 -1.82 -0.35
H -0.97 1.71 -0.26
H -0.60 1.21 2.46
H 1.09 1.08 3.01
H 0.66 2.11 1.61

Saddle point (Å), 4.0 kcal/mol above the start
C -0.81 -1.48 -1.95
N -0.15 -1.18 -0.69
C -0.17 -0.03 -0.10
O -1.03 0.88 -0.46
Cl 1.51 1.88 -0.83
C 0.69 0.04 1.17
C 0.41 1.14 2.14
O 1.42 -0.90 1.37
H -1.69 -0.85 -2.04
H -1.10 -2.52 -1.96
H -0.13 -1.27 -2.77
H 0.52 -1.83 -0.29
H -0.44 1.69 -0.55
H -0.64 1.09 2.45
H 1.06 1.01 3.00
H 0.58 2.11 1.67

Product (Å), -13.8 kcal/mol from the start
C -0.92 -1.71 -1.87
N -0.26 -1.47 -0.60
C -0.14 -0.26 -0.07
O -0.60 0.77 -0.56
Cl 0.33 3.73 -0.65
C 0.64 -0.25 1.25
C 0.75 1.06 1.95
O 1.12 -1.28 1.65
H -1.69 -0.95 -2.00
H -1.38 -2.69 -1.86
H -0.22 -1.64 -2.70
H 0.21 -2.22 -0.10
H -0.12 2.52 -0.60
H -0.24 1.49 2.11
H 1.27 0.93 2.89
H 1.29 1.77 1.32

Changing bonds at start, saddle and product (Å; atoms numbered as listed): C3-Cl5 1.96, 2.65, 4.06; O4-H13 0.96, 1.01, 1.81; Cl5-H13 2.47, 1.97, 1.30


C=C1C(=C=S)C1C → C=CC(=C)C#CS

Start (Å)
C -1.15 1.35 -1.23
C -0.69 0.40 -0.43
C -0.66 -0.14 0.88
C -0.98 -0.16 2.14
S -1.36 -0.20 3.65
C 0.16 -0.79 -0.23
C 1.66 -0.67 -0.19
H -1.81 2.12 -0.86
H -0.87 1.38 -2.27
H -0.24 -1.73 -0.58
H 2.09 -1.44 0.44
H 2.07 -0.79 -1.20
H 1.95 0.30 0.19

Saddle point (Å), 30.3 kcal/mol above the start
C -1.05 1.30 -1.59
C -0.74 0.49 -0.58
C -1.23 0.35 0.75
C -0.96 -0.08 1.88
S 0.05 -0.82 2.93
C 0.24 -0.61 -0.51
C 1.40 -0.63 0.26
H -1.84 2.04 -1.48
H -0.52 1.24 -2.53
H -0.13 -1.57 -0.87
H 0.98 -0.96 1.50
H 2.08 -1.45 0.08
H 1.87 0.32 0.49

Product (Å), -8.4 kcal/mol from the start
C -0.77 1.40 -0.79
C -0.29 0.28 -0.23
C -0.66 -0.10 1.09
C -0.93 -0.46 2.22
S -1.45 -0.85 3.78
C 0.62 -0.64 -0.94
C 1.56 -0.24 -1.80
H -1.41 2.07 -0.24
H -0.53 1.65 -1.82
H 0.50 -1.69 -0.72
H -0.40 -1.63 4.09
H 2.19 -0.96 -2.30
H 1.73 0.81 -2.00

Bond lengths, start to saddle to product (Å; atoms in order): C3-C6 1.53, 2.16, 2.47; C7-H11 1.09, 1.36, 6.36; S5-H11 4.87, 1.71, 1.34


C=C1CNC=C(C)C1 → C=C1[CH-][NH+]=CC(C)C1 (hydrogen shift)

Start (Å)
C 2.26 -1.38 -0.15
C 1.01 -0.94 -0.23
C 0.26 -0.88 -1.53
N -0.17 0.49 -1.78
C -0.81 1.10 -0.69
C -0.67 0.72 0.58
C -1.34 1.44 1.71
C 0.22 -0.44 0.95
H 2.78 -1.41 0.79
H 2.79 -1.73 -1.03
H -0.61 -1.56 -1.47
H 0.89 -1.21 -2.35
H -0.70 0.58 -2.63
H -1.42 1.96 -0.95
H -1.98 2.24 1.34
H -1.96 0.76 2.30
H -0.61 1.88 2.39
H 0.90 -0.15 1.75
H -0.40 -1.25 1.35

Saddle point (Å), 50.6 kcal/mol above the start
C 2.19 -1.71 -0.17
C 1.13 -0.89 -0.23
C 0.31 -0.66 -1.43
N 0.04 0.69 -1.71
C -0.59 1.34 -0.71
C -0.76 0.51 0.42
C -1.74 0.93 1.48
C 0.52 -0.16 0.94
H 2.69 -1.92 0.76
H 2.57 -2.19 -1.06
H -0.90 -0.61 -0.47
H 0.56 -1.24 -2.31
H 0.03 1.03 -2.65
H -1.10 2.27 -0.92
H -2.55 1.52 1.07
H -2.17 0.05 1.96
H -1.25 1.52 2.27
H 1.21 0.59 1.35
H 0.27 -0.85 1.74

Product (Å), 21.0 kcal/mol from the start
C 1.78 -2.13 -0.18
C 1.06 -1.00 -0.36
C 0.88 -0.38 -1.63
N 0.08 0.69 -1.73
C -0.74 1.18 -0.79
C -0.90 0.36 0.44
C -1.49 1.16 1.58
C 0.46 -0.25 0.80
H 1.91 -2.56 0.81
H 2.26 -2.64 -1.01
H -1.57 -0.48 0.21
H 1.43 -0.67 -2.52
H 0.09 1.18 -2.62
H -1.36 2.02 -1.05
H -2.44 1.61 1.30
H -1.66 0.53 2.45
H -0.81 1.97 1.87
H 1.13 0.56 1.09
H 0.36 -0.91 1.67

Changing bonds at start, saddle and product (Å; atoms numbered as listed): C3-H11 1.10, 1.55, 3.07; C6-H11 3.06, 1.44, 1.10